ClCc1cccs1 with 8 partners: lowest calculated barriers found (gas phase, electronic energies; relative to separate molecules)

- nitrone → CN([O-])CC1C=CC(CCl)=[S+]1 (barrier 95 ± 9 kJ/mol, reaction energy 78 ± 9 kJ/mol)
- hydrogen bromide → ClCC1(Br)C=CCS1 (barrier 111 ± 2 kJ/mol, reaction energy 2 ± 2 kJ/mol)
- 1-methoxybutadiene → CO[C@@H]1C=CC[C@H]2C=CS[C@]21CCl (barrier 127 ± 4 kJ/mol, reaction energy -75 ± 4 kJ/mol)
- furan → ClCC1=C[C@@H]2[C@H](S1)[C@H]1C=C[C@@H]2O1 (barrier 136 ± 4 kJ/mol, reaction energy 20 ± 4 kJ/mol)
- 2-methoxybutadiene → C=C(OC)[C@@H]1C[C@]2(CCl)C=C[C@H]1S2 (barrier 136 ± 4 kJ/mol, reaction energy -30 ± 4 kJ/mol)
- N,N-dimethylvinylamine → CN(C)[C@@H]1C[C@]2(CCl)C=C[C@H]1S2 (barrier 140 ± 4 kJ/mol, reaction energy -13 ± 4 kJ/mol)
- pyrrole → ClC[C@@]12SC=C[C@@H]1[C@H]1C=C[C@@H]2N1 (barrier 143 ± 4 kJ/mol, reaction energy 53 ± 4 kJ/mol)
- methyl vinyl ether → CO[C@@H](C)[C@@H]1C=CS/C1=C/Cl (barrier 171 ± 3 kJ/mol, reaction energy -22 ± 3 kJ/mol)